Calculated start, saddle point and product (electronic energies, gas phase; machine-learned potential, ±0.6 kcal/mol)

CC1=C2/C(=C/[O-])[NH+]12 → CC#CC(=N)C=O

Reactant (Å):
C 0.6 -2.0 1.1
C 0.2 -0.6 0.7
C -0.7 0.4 0.7
C -0.1 1.5 -0.0
C -0.8 2.2 -1.1
O -0.4 2.2 -2.2
N 0.6 0.2 -0.4
H -0.1 -2.3 1.8
H 0.6 -2.6 0.2
H 1.6 -2.0 1.5
H -1.6 2.8 -0.7
H 0.3 -0.1 -1.3

Transition state (Å), 10.8 kcal/mol above it:
C 0.4 -2.1 1.2
C -0.0 -0.9 0.5
C -0.3 0.3 0.5
C 0.1 1.5 -0.1
C -0.8 2.3 -1.0
O -0.5 2.4 -2.2
N 1.0 0.5 -0.6
H -0.3 -2.3 2.0
H 0.5 -3.0 0.5
H 1.4 -1.9 1.6
H -1.6 2.7 -0.6
H 0.6 0.2 -1.5

Product (Å), at -83.8 kcal/mol:
C -0.2 -1.8 2.0
C 0.1 -0.9 0.9
C 0.4 -0.1 0.0
C 0.6 0.8 -1.0
C -0.7 1.5 -1.5
O -0.7 2.4 -2.3
N 1.7 1.1 -1.5
H -1.0 -1.5 2.6
H -0.4 -2.8 1.6
H 0.7 -2.0 2.7
H -1.6 1.3 -0.9
H 1.6 1.8 -2.3

Bond lengths, start to saddle to product (Å; atoms in order): C2–N7 1.46, 2.06, 3.54; C3–N7 1.72, 1.69, 2.38


CS[C@@H]1CON[C@]1(C)F → CSC1CON=C1C.F (loss of hydrogen fluoride)

Reactant (Å):
C -0.5 -2.5 0.4
S 0.8 -1.5 1.2
C 0.8 -0.1 0.1
C 1.9 0.9 0.5
O 1.1 2.0 1.1
N 0.1 2.1 0.1
C -0.5 0.7 0.0
C -1.3 0.6 -1.2
F -1.3 0.5 1.1
H -1.4 -2.1 0.5
H -0.2 -2.8 -0.6
H -0.5 -3.5 1.0
H 1.0 -0.5 -0.9
H 2.5 1.2 -0.3
H 2.5 0.5 1.3
H -0.6 2.7 0.6
H -2.1 1.3 -1.2
H -1.7 -0.4 -1.3
H -0.7 0.8 -2.1

Transition state (Å), 39.9 kcal/mol above it:
C -0.7 -2.2 0.7
S 0.9 -1.4 1.1
C 1.1 -0.1 -0.1
C 2.0 0.9 0.5
O 1.1 1.8 1.1
N -0.0 1.8 0.3
C -0.1 0.7 -0.3
C -1.1 0.5 -1.4
F -1.9 0.5 1.0
H -1.5 -1.5 0.8
H -0.7 -2.6 -0.3
H -0.9 -3.0 1.4
H 1.5 -0.6 -1.1
H 2.6 1.5 -0.3
H 2.7 0.5 1.2
H -0.9 2.1 0.8
H -2.0 1.2 -1.3
H -1.5 -0.6 -1.4
H -0.6 0.6 -2.4

Product (Å), at -10.4 kcal/mol:
C 0.2 -2.8 -0.3
S 0.8 -1.6 0.9
C 0.9 -0.1 -0.1
C 2.0 0.9 0.4
O 1.2 1.9 1.1
N -0.1 1.8 0.7
C -0.3 0.7 -0.0
C -1.6 0.3 -0.5
F -2.2 3.4 1.0
H -0.8 -2.5 -0.6
H 0.8 -2.9 -1.1
H 0.2 -3.8 0.2
H 1.2 -0.5 -1.1
H 2.5 1.3 -0.4
H 2.7 0.5 1.2
H -1.4 2.9 1.0
H -2.3 1.1 -0.4
H -2.0 -0.6 -0.0
H -1.6 0.0 -1.6

Changing bonds at start, saddle and product (Å; atoms numbered as listed): N6–H16 1.02, 1.03, 1.74; C7–F9 1.39, 2.22, 3.49; F9–H16 2.39, 1.92, 0.94


C[C@]1(F)C[C@@H](C=O)CS1 → C=C1CC(C=O)CS1.F (loss of hydrogen fluoride)

Reactant (Å):
C -0.0 -0.5 -2.5
C -0.1 -0.5 -0.9
F -1.2 -1.3 -0.6
C -0.3 0.9 -0.3
C 0.1 0.7 1.2
C -1.0 -0.0 1.9
O -0.8 -0.9 2.8
C 1.4 -0.1 1.3
S 1.4 -1.2 -0.2
H -1.0 -0.1 -2.8
H 0.8 0.2 -2.8
H 0.2 -1.5 -2.8
H -1.3 1.2 -0.4
H 0.4 1.6 -0.7
H 0.2 1.6 1.7
H -2.0 0.3 1.7
H 1.4 -0.7 2.1
H 2.3 0.6 1.2

Transition state (Å), 48.1 kcal/mol above it:
C -0.1 -0.5 -2.4
C 0.4 -0.2 -1.1
F -1.7 -1.0 -0.4
C 0.1 1.0 -0.3
C 0.2 0.7 1.1
C -1.1 -0.0 1.7
O -1.0 -0.9 2.5
C 1.4 -0.2 1.3
S 1.5 -1.2 -0.3
H -1.1 -0.9 -1.8
H -0.4 0.3 -3.0
H 0.4 -1.3 -2.9
H -0.9 1.3 -0.6
H 0.8 1.8 -0.6
H 0.3 1.6 1.7
H -2.0 0.4 1.4
H 1.3 -0.9 2.1
H 2.3 0.3 1.4

Product (Å), at 10.2 kcal/mol:
C 0.1 -0.5 -2.4
C 0.5 -0.2 -1.1
F -2.5 -0.9 -0.9
C 0.2 1.0 -0.3
C 0.3 0.7 1.1
C -0.9 -0.0 1.7
O -0.9 -1.0 2.4
C 1.5 -0.2 1.3
S 1.6 -1.3 -0.2
H -1.7 -1.0 -1.3
H -0.5 0.2 -2.9
H 0.4 -1.4 -2.9
H -0.8 1.4 -0.6
H 0.9 1.8 -0.6
H 0.4 1.6 1.7
H -1.9 0.4 1.3
H 1.5 -0.8 2.2
H 2.4 0.4 1.3

Changing bonds at start, saddle and product (Å; atoms numbered as listed): C1–H10 1.09, 1.18, 2.12; C2–F3 1.41, 2.34, 3.11; F3–H10 2.56, 1.51, 0.93